Isomers by computed energy, kcal/mol (gas phase, no zero-point energy; best shapes found; machine-learned potential, ±0.4 kcal/mol)

C=C/N=C/C=S < C=C/N=C\C=S < S=CC1CC=N1 < S=C1C2CCN12 < S[C@@H]1[C@@H]2C=CN12
0.0, 5.1, 10.7, 28.7, 39.3